Computed reactions, easiest found (gas phase, electronic energies; reactants and products apart; closed-shell steps only)

Start: C/N=C\C(=O)O.C=NC1OC1=C
* C=N[C@H]1O[C@@H]1COC(=O)/C=N\C, activation energy 2.52 ± 0.04 eV, ΔE = -0.92 ± 0.04 eV  (addition)
* C=C1OC1/N=C\N(C)C=C(O)O, activation energy 2.83 ± 0.04 eV, ΔE = -0.16 ± 0.04 eV  (addition)

Start: C=C1N2CNC12S
* C=C1[N-]C[NH+]=C1S, activation energy 0.19 ± 0.02 eV, ΔE = -1.01 ± 0.02 eV  (ring opening)

Start: C[C@]12CCCN1[C@@H]2F
* CC1(CF)CCC=N1, activation energy 2.60 ± 0.03 eV, ΔE = -0.71 ± 0.02 eV
* C[C@H]1CCC=N[C@@H]1F, activation energy 2.68 ± 0.09 eV, ΔE = -0.80 ± 0.02 eV
* CC1=C(F)NCCC1, activation energy 2.71 ± 0.02 eV, ΔE = -0.67 ± 0.02 eV
* C=C1CCCNC1F, activation energy 3.03 ± 0.03 eV, ΔE = -0.64 ± 0.02 eV
* CC1=NCCCC1F, activation energy 3.44 ± 0.09 eV, ΔE = -0.74 ± 0.02 eV

Start: C=NC1=CNCC1(C)S
* C=NC1=C(C)CN=C1.S, activation energy 1.89 ± 0.03 eV, ΔE = 0.38 ± 0.03 eV  (loss of hydrogen sulfide)
* C/N=C1\[C@H]2NC[C@]1(C)S2, activation energy 2.06 ± 0.03 eV, ΔE = 0.25 ± 0.03 eV
* C=N[C@]12CNC[C@@]1(C)S2, activation energy 2.15 ± 0.03 eV, ΔE = -0.29 ± 0.03 eV
* C=N/C(=C/NC)C(C)=S, activation energy 3.26 ± 0.03 eV, ΔE = 0.07 ± 0.03 eV

Start: C/N=C\C(=N)OC1(N)CN1
* C/N=C\C#N.NCC(N)=O, activation energy 1.35 ± 0.03 eV, ΔE = -1.21 ± 0.03 eV
* C/N=C\C(=N)OC1=NC1.N, activation energy 2.78 ± 0.03 eV, ΔE = 1.28 ± 0.03 eV  (loss of ammonia)
* CN=C=C(N)OC1(N)CN1, activation energy 3.15 ± 0.03 eV, ΔE = 1.07 ± 0.03 eV  ([1,3] hydrogen shift)

Start: CC1(F)CCOC(=N)C1=S
* C[C@]1(F)CCO[C@@]12SC2=N, activation energy 2.39 ± 0.03 eV, ΔE = 0.38 ± 0.03 eV
* C=C1CCOC(=N)C1=S.F, activation energy 2.51 ± 0.03 eV, ΔE = 0.52 ± 0.03 eV  (loss of hydrogen fluoride)
* CC(F)(CCO)C(=S)C#N, activation energy 2.61 ± 0.03 eV, ΔE = 0.17 ± 0.03 eV
* CC1=CCOC(=N)C1=S.F, activation energy 2.69 ± 0.03 eV, ΔE = 0.26 ± 0.03 eV  (loss of hydrogen fluoride)
* CC(F)(CC=O)C(S)=C=N, activation energy 2.78 ± 0.03 eV, ΔE = 0.69 ± 0.03 eV
* C=COC(=N)/C(S)=C(\C)F, activation energy 2.78 ± 0.03 eV, ΔE = 0.76 ± 0.03 eV
* C=CC(C)(F)C(=S)C(N)=O, activation energy 2.92 ± 0.03 eV, ΔE = -0.30 ± 0.03 eV
* CC(F)([C]S)CCOC#N, activation energy 3.09 ± 0.03 eV, ΔE = 2.57 ± 0.03 eV
* C=CC(C)(F)C(=S)C(=N)O, activation energy 3.35 ± 0.03 eV, ΔE = 0.35 ± 0.03 eV

Start: CCC1(Br)COC(=O)O1
* Br.C/C=C1/COC(=O)O1, activation energy 1.84 ± 0.03 eV, ΔE = 0.85 ± 0.03 eV  (loss of hydrogen bromide)
* Br.CCc1coc(=O)o1, activation energy 1.88 ± 0.03 eV, ΔE = 0.77 ± 0.03 eV  (loss of hydrogen bromide)
* CCC(Br)C=O.O=C=O, activation energy 2.97 ± 0.03 eV, ΔE = -0.12 ± 0.03 eV  (loss of carbon dioxide)
* C/C=C(/Br)COC(=O)O, activation energy 3.21 ± 0.03 eV, ΔE = 0.45 ± 0.03 eV
* CCC(Br)(C=O)OC=O, activation energy 3.97 ± 0.03 eV, ΔE = 0.84 ± 0.03 eV
* O[C@]12CC[C@](Br)(CO1)O2, activation energy 3.98 ± 0.03 eV, ΔE = 0.69 ± 0.03 eV

Start: CNC(C)(C)C(C)(C)O
* C=C(C)C(C)(C)NC.O, activation energy 2.99 ± 0.03 eV, ΔE = 0.70 ± 0.03 eV  (loss of water)
* C=C(C)O.CNC(C)C, activation energy 3.69 ± 0.03 eV, ΔE = 0.95 ± 0.03 eV
* CC(C)=O.CNC(C)C, activation energy 3.86 ± 0.03 eV, ΔE = 0.47 ± 0.03 eV  (loss of acetone)
* C.C/N=C(\C)C(C)(C)O, activation energy 4.20 ± 0.03 eV, ΔE = 0.40 ± 0.03 eV  (loss of methane)
* CC(C)O.CN=C(C)C, activation energy 4.39 ± 0.03 eV, ΔE = 0.75 ± 0.03 eV